Computed reactant, transition state and product (gas phase, no zero-point energy; from a machine-learned potential, ±0.6 kcal/mol)

C#CC(F)(C#CC)N=C → C#N.C=C=C(F)C#CC (loss of hydrogen cyanide)

15
reactant, positions in Å
C -2.56 0.99 -0.96
C -1.81 0.42 -0.21
C -0.88 -0.33 0.65
F -1.36 -0.23 1.94
C 0.46 0.25 0.59
C 1.57 0.73 0.54
C 2.90 1.32 0.49
N -0.79 -1.76 0.38
C -1.19 -2.19 -0.74
H -3.23 1.52 -1.60
H 2.94 2.11 -0.26
H 3.64 0.56 0.23
H 3.16 1.74 1.45
H -1.10 -3.26 -0.92
H -1.62 -1.56 -1.52

15
transition state, 41 kcal/mol above the reactant
C -2.43 0.26 -1.17
C -1.81 0.60 -0.12
C -0.89 0.02 0.75
F -1.33 -0.26 1.99
C 0.48 0.47 0.72
C 1.63 0.83 0.69
C 3.02 1.26 0.65
N -0.71 -1.73 0.14
C -1.32 -2.05 -0.86
H -3.11 0.69 -1.88
H 3.16 2.04 -0.09
H 3.68 0.43 0.41
H 3.31 1.66 1.62
H -1.43 -2.96 -1.42
H -2.10 -0.95 -1.36

15
product, -2 kcal/mol relative to the reactant
C -2.48 0.24 -1.23
C -1.74 0.38 -0.17
C -0.95 0.51 0.87
F -1.44 0.26 2.11
C 0.41 0.90 0.83
C 1.57 1.24 0.81
C 2.97 1.64 0.78
N -0.43 -2.87 -0.13
C -0.87 -3.51 -0.99
H -3.07 1.07 -1.62
H 3.13 2.42 0.04
H 3.61 0.79 0.53
H 3.27 2.03 1.75
H -1.28 -4.09 -1.78
H -2.55 -0.71 -1.74

Changing bonds at start, saddle and product (Å; atoms numbered as listed): C3-N8 1.46, 1.86, 3.57; C9-H15 1.09, 1.44, 3.35; C1-H15 2.78, 1.27, 1.08